Computed reactions and their energies (electronic energies, gas phase; reactants and products apart; machine-learned potential, ±0.03 eV)

From CNSC1=C(N)NCC1O
1. CN.N=C1NCC(O)C1=S; reaction energy +0.39 eV  (loss of methylamine)
2. CNSC1=CCN=C1N.O; reaction energy +0.13 eV  (loss of water)
3. C=N.N[C@H]1NC[C@H](O)C1=S; reaction energy +1.02 eV
4. CN.NC1=NCC(O)C1=S; reaction energy +0.20 eV  (loss of methylamine)
5. CNSC1=C([NH-])[NH2+]CC1O; reaction energy +1.30 eV  ([1,3] hydrogen shift)
6. CNS/C(C(=N)N)=C(/C)O; reaction energy +0.05 eV
7. CNS[C@H]1C(N)=NC[C@@H]1O; reaction energy -0.15 eV

From CC(Br)OCO.NN=C=C1CC1
1. C=O.CC=O.N/N=C(\Br)C1CC1; reaction energy -0.79 eV  (loss of formaldehyde)